[R]C1=CCC1 with vinyl alcohol (addition): calculated barriers for 11 substituents R (gas phase, electronic energies; relative to separate molecules; lowest routes found; from a machine-learned potential)

R = dihydroxyboryl: C=CO.OB(O)C1=CCC1 → OCCC1(B(O)O)C=CC1

barrier, reaction energy (kcal/mol)
- methylsulfinyl  34.2 ± 0.7  -22.4 ± 0.7
- difluoromethyl  36.3 ± 0.7  -21.6 ± 0.7
- H  37.2 ± 0.3  -20.9 ± 0.3
- oxiranyl  38.0 ± 0.4  -20.8 ± 0.4
- methyl  38.6 ± 0.3  -18.1 ± 0.3
- bromo  39.6 ± 2.1  -21.4 ± 0.6
- 4-aminophenyl  39.8 ± 1.0  -14.6 ± 1.0
- aminomethyl  40.2 ± 0.6  -18.3 ± 0.6
- silyl  41.2 ± 0.6  -17.2 ± 0.6
- dihydroxyboryl  41.4 ± 0.7  -16.6 ± 0.7
- 4-fluorophenyl  41.9 ± 1.0  -15.9 ± 1.0